Calculated reactions, lowest barriers found (gas phase, no zero-point energy; relative to separate molecules; products apart, ions in contact; closed-shell steps only)

product, barrier, reaction energy (kJ/mol)

From BCC1=CCCO1
BCC(=O)/C=C\C	278 ± 2	-14 ± 2
From CC/C=C/C(=S)C(C)OC
CC[C@H]1C=C([C@@H](C)OC)S1	127 ± 3	+14 ± 3
C/C=C(S)/C=C/CC.C=O	193 ± 3	+56 ± 3
C/C=C(S)\C=C\CC.C=O	196 ± 3	+62 ± 3
COC(C)/C(S)=C/C1CC1	210 ± 3	+47 ± 3
CC/C=C/C(S)=C(/C)OC	243 ± 3	+9 ± 3
C=COC.CCCC=C=S	312 ± 3	+128 ± 3
From C/N=c1\onc(F)s1.[O-]/C=C1/[S+]2OC12S
C/[NH+]=c1\onc(F)s1.[O-]/C=C1/[S+]2OC12[S-]	-16 ± 4	-43 ± 4
CN1[C@]2(OC=C3SO[C@]31S)ON=C(F)S2	88 ± 4	-13 ± 4
C/N=c1\onc(F)s1.O/C=C1/SOC1=S	98 ± 5	-37 ± 4
C/N=C1\ON([C@]2(C=O)SOC2=S)[C@@H](F)S1	148 ± 4	-42 ± 4
From C[C@H](N)C1=NC[C@]1(N)P
C=N/C(=C(/N)P)C(C)N	106 ± 3	-8 ± 3
C=C(N)P.CC(N)C#N	235 ± 9	-16 ± 3
C=CC1=NCC1(N)P.N	285 ± 3	+63 ± 3
C/N=C(\C(=N)P)C(C)N	368 ± 3	-20 ± 3
From CCC(C)(C#CN=O)/C=N/C
C/N=C/C(C)=C=CN=O.C=C	241 ± 3	+75 ± 3
CCC1(/C=N/C)CC1=C=NO	263 ± 3	-35 ± 3
CCC(C)(C#C[N-]O)C#[N+]C	267 ± 9	+161 ± 9
From CCP(C)C(O)O
CCPC.O=CO	191 ± 2	+6 ± 2
CCP(C)C=O.O	193 ± 2	+38 ± 2
CCP(C)(O)=CO	304 ± 3	+56 ± 2
C=C.CPC(O)O	319 ± 2	+129 ± 2
CCP(C)C(=O)O.[H][H]	338 ± 2	+29 ± 2
From C[C@]1(Br)N=N[C@H](S)C1=O
C[C@]1(Br)N=[NH+][C@H]([S-])C1=O	131 ± 3	+85 ± 3
C[C@]1(Br)N=N[C@@H]2S[C@@]21O	155 ± 3	+27 ± 3
From C=C=NCC.CC1C=C1P
C=C(/N=C/C)[C@]1(P)C[C@@H]1C	113 ± 3	-249 ± 3
CC/N=C(/C)PC1=CC1C	126 ± 3	-147 ± 3
C=C(NCC)PC1=CC1C	179 ± 3	-139 ± 3
From CC/C(=C/O)C(C)N=O
CC[C@]1(C=O)[C@H](C)N1O	64 ± 3	-8 ± 3
CCC(=C/O)/C(C)=[NH+]\[O-]	203 ± 3	-74 ± 3
From FCC=C=CC(F)=S
FCC#C/C=C(/F)S	161 ± 2	+38 ± 2
F/C=C\C1=CC1(F)S	235 ± 3	+86 ± 2
C=C/C(F)=C\C(F)=S	260 ± 3	-72 ± 2
FCC=C=C=C(F)S	261 ± 2	+90 ± 2
C=C=C=CC(F)=S.F	294 ± 2	+74 ± 2
From CSC(N)C=O.O=NC1NN1
C=[S+]C(N)C=O.O[N-]C1NN1	230 ± 9	+178 ± 9
From C=C1O[C@H]2C=C[C@@H]12
O=C1C[C@@H]2C=C[C@H]12	131 ± 1	-77 ± 1
C=C1C=CC=CO1	141 ± 8	-174 ± 1